Computed reactions and their energies (gas phase, electronic energies; products apart; ±0.03 eV)

reaction, reaction energy (eV)
C#CC(C)(O)SC(=C)C>>CC(=S)CC=C=C(C)O  -0.40
C#CC(C)(O)SC(=C)C>>C#CC(C)=O.CC(C)=S  0.23
C#CC(C)(O)SC(=C)C>>C#CC(C)=O.C=C(C)S  0.42